Isomers, calculated energies in kJ/mol (gas phase, electronic energies; best shapes found; ±2 kJ/mol)

CO/N=C\C(C)C  0
CC(C)/C=[N+](/C)[O-]  1
CC(C)=CN(C)O  25
C[C@@H]1C[C@H]1N(C)O  57
C/C=C/N(C)OC  67
[CH2-]/[N+](O)=C/C(C)C  159
[CH]N(C)OC(C)C  170

CC1NCO[SiH2]O1  0
CC(=O)NCO[SiH3]  103
C=C(O)NCO[SiH3]  213

CB(O)C1=CCCC1  0
CCCC#CB(C)O  84
CB(O)/C=C1\CC1C  133
C#CCCCB(C)O  140

CCO[SiH2]C#N  0
[C-]#[N+][SiH2]OCC  9
N=C1CCO[SiH2]1  68
CC[OH+][SiH]=C=[N-]  206

CS(=O)(=O)[SiH2]OCCN  0
CS(=O)(O)=[SiH]OCCN  136
C=S(=O)(O)[SiH2]OCCN  152

C=N/C=C/C(=O)[SiH3]  0
O=C([SiH3])C1C=NC1  39
O/C([SiH3])=C1\C=NC1  49
[SiH3][C@@H]1O[C@H]2N=C[C@@H]12  114
O[C@]1([SiH3])[C@@H]2C=N[C@@H]21  139

CC(N)CSC#CCl  0
CC1CS/C(=[C-]\Cl)[NH2+]1  91
CC([NH3+])[CH-]SC#CCl  226

CO[SiH2]CC(=O)O  0
C=C(O)O[SiH2]OC  8
OC1(O)CO[SiH2]C1  42
CO[SiH2]C=C(O)O  72

CCCO[SiH2]O  0
OCCCO[SiH3]  196
OCCC(O)[SiH3]  304

C=N[C@@H](Cl)[C@](C)(Cl)C=O  0
CN1COC=C(Cl)C1Cl  3
CN1COC=C1C(Cl)Cl  47
C=[N+](C)C(Cl)/C(Cl)=C\[O-]  173